Computed reactions, easiest found (electronic energies, gas phase; relative to separate molecules; products apart, ions in contact; machine-learned potential)

reactant: C[C@H]1O[C@@]12C=C2O
product: CC=O.OC1=C=C1
barrier: 24.0 ± 0.3 kcal/mol
reaction energy: +17.0 ± 0.3 kcal/mol

reactant: C[C@H]1O[C@@]12C=C2O
product: C[C@H]1O[C@H]1C=C=O
barrier: 63.6 ± 0.3 kcal/mol
reaction energy: -42.6 ± 0.3 kcal/mol

reactant: CCC(Cl)(OBr)O/N=C(\C)N
product: CC(N)(Br)N=O.CCC(=O)Cl
barrier: 34.4 ± 2.1 kcal/mol
reaction energy: -11.5 ± 0.8 kcal/mol

reactant: CCC(Cl)(OBr)O/N=C(\C)N
product: C/C=C(/OBr)O/N=C(\C)N.Cl
barrier: 35.4 ± 0.8 kcal/mol
reaction energy: +21.4 ± 0.8 kcal/mol

reactant: CCC(Cl)(OBr)O/N=C(\C)N
product: CC(=[NH2+])N=O.CCC(=O)Cl.[Br-]
barrier: 41.2 ± 2.1 kcal/mol
reaction energy: +22.5 ± 2.1 kcal/mol

reactant: CCC(Cl)(OBr)O/N=C(\C)N
product: CCC(Cl)(OBr)ONC(C)=N
barrier: 51.9 ± 0.8 kcal/mol
reaction energy: +8.7 ± 0.8 kcal/mol

reactant: C/C=C(/C)SN.O[C@@H]1[C@H]2[C@@H](O)[C@@H]12
product: C[C@@H](O[C@H]1[C@@H]2[C@H](O)[C@H]12)[C@H](C)SN
barrier: 53.1 ± 0.8 kcal/mol
reaction energy: -13.7 ± 0.8 kcal/mol

reactant: C/C=C(/C)SN.O[C@@H]1[C@H]2[C@@H](O)[C@@H]12
product: CC[C@](C)(O[C@H]1[C@@H]2[C@H](O)[C@H]12)SN
barrier: 65.1 ± 0.8 kcal/mol
reaction energy: -13.6 ± 0.8 kcal/mol

reactant: C/C=C(/C)SN.O[C@@H]1[C@H]2[C@@H](O)[C@@H]12
product: C[C@H](SN)[C@@H](C)[C@@]1(O)[C@H]2[C@@H](O)[C@H]21
barrier: 79.3 ± 0.8 kcal/mol
reaction energy: -26.8 ± 0.8 kcal/mol